Calculated reactions, lowest barriers found (gas phase, electronic energies; products apart; closed-shell steps only; machine-learned potential)

reactant: C[C@@H]1CC[C@](N)([C@@H](C)N)C1
product: C[C@H]1C=C([C@@H](C)N)CC1.N
barrier: 302 ± 3 kJ/mol
reaction energy: 56 ± 3 kJ/mol

reactant: CC(N)C(=O)CN(C)O
product: C=C(O)C(C)N.CN=O
barrier: 207 ± 3 kJ/mol
reaction energy: 125 ± 3 kJ/mol

reactant: CC(N)C(=O)CN(C)O
product: C[C@@H]1N[C@]1(O)CN(C)O
barrier: 245 ± 3 kJ/mol
reaction energy: 78 ± 3 kJ/mol

reactant: CC(N)C(=O)CN(C)O
product: C=[N+]([O-])CC(=O)C(C)N.[H][H]
barrier: 264 ± 3 kJ/mol
reaction energy: 141 ± 3 kJ/mol

reactant: CC(N)C(=O)CN(C)O
product: C=NCC(=O)C(C)N.O
barrier: 265 ± 3 kJ/mol
reaction energy: -81 ± 3 kJ/mol

reactant: CC(N)C(=O)CN(C)O
product: CC(=O)C(C)N.CN=O
barrier: 448 ± 3 kJ/mol
reaction energy: 87 ± 3 kJ/mol

reactant: CC1(O)C=C(NO)CCC1
product: C[C@@]1(O)CCCC(=N)[C@H]1O
barrier: 194 ± 3 kJ/mol
reaction energy: -178 ± 3 kJ/mol

reactant: CC1(O)C=C(NO)CCC1
product: CC1(O)C=C([NH2+][O-])CCC1
barrier: 217 ± 3 kJ/mol
reaction energy: 102 ± 3 kJ/mol

reactant: CC1(O)C=C(NO)CCC1
product: CC1(O)CCC/C(=N\O)C1
barrier: 236 ± 3 kJ/mol
reaction energy: -56 ± 3 kJ/mol

reactant: CC1(O)C=C(NO)CCC1
product: CC1=CC(NO)=CCC1.O
barrier: 257 ± 3 kJ/mol
reaction energy: 55 ± 3 kJ/mol

reactant: CC1(O)C=C(NO)CCC1
product: CC1=C/C(=N/O)CCC1.O
barrier: 269 ± 3 kJ/mol
reaction energy: -16 ± 3 kJ/mol

reactant: CC1(O)C=C(NO)CCC1
product: C[C@@]12CCC[C@@H](NO)[C@@H]1O2
barrier: 321 ± 3 kJ/mol
reaction energy: 56 ± 3 kJ/mol

reactant: CC1(O)C=C(NO)CCC1
product: CC1=C=C(NO)CCC1.O
barrier: 352 ± 3 kJ/mol
reaction energy: 218 ± 3 kJ/mol

reactant: N#CCC(=N)OC#CF
product: N#CCC#N.O=C=CF
barrier: 96 ± 3 kJ/mol
reaction energy: -103 ± 3 kJ/mol

reactant: N#CCC(=N)OC#CF
product: N#CC=C=N.O=C=CF
barrier: 186 ± 3 kJ/mol
reaction energy: -25 ± 3 kJ/mol

reactant: N#CCC(=N)OC#CF
product: N#CCC#N.OC#CF
barrier: 237 ± 3 kJ/mol
reaction energy: 45 ± 3 kJ/mol

reactant: N#CCC(=N)OC#CF
product: C=C=N.N#COC#CF
barrier: 296 ± 3 kJ/mol
reaction energy: 243 ± 3 kJ/mol

reactant: N#CCC(=N)OC#CF
product: N#C[C@@H]1N[C@H]1OC#CF
barrier: 353 ± 9 kJ/mol
reaction energy: 114 ± 3 kJ/mol

reactant: CC=C=NCC(C)N
product: C/C=C1/NCC(C)N1
barrier: 220 ± 2 kJ/mol
reaction energy: -84 ± 2 kJ/mol

reactant: CC=C=NCC(C)N
product: C[C@@H](N)C[C@@H](C)C#N
barrier: 228 ± 9 kJ/mol
reaction energy: -133 ± 2 kJ/mol

reactant: CC=C=NCC(C)N
product: C=N/C=C\C.CC=N
barrier: 229 ± 2 kJ/mol
reaction energy: 55 ± 2 kJ/mol

reactant: C=CC1N=C=CN1
product: C=C/C=N/[C]C=N
barrier: 45 ± 2 kJ/mol
reaction energy: -81 ± 2 kJ/mol

reactant: C=CC1N=C=CN1
product: C=C/C=N\[C]C=N
barrier: 45 ± 2 kJ/mol
reaction energy: -81 ± 2 kJ/mol

reactant: C=CC1N=C=CN1
product: C=C/C=[NH+]/[CH-]C#N
barrier: 46 ± 9 kJ/mol
reaction energy: -180 ± 2 kJ/mol

reactant: C=CC1N=C=CN1
product: C=C/C=[NH+]\[CH-]C#N
barrier: 67 ± 9 kJ/mol
reaction energy: -175 ± 2 kJ/mol

reactant: C=CC1N=C=CN1
product: C1=C[C@@H]2N=C[C@H]1N2
barrier: 204 ± 2 kJ/mol
reaction energy: -201 ± 2 kJ/mol